Isomers, calculated energies in kcal/mol (electronic energies, gas phase; best shapes found; ±0.6 kcal/mol)

CNCC(CO)C(C)=O < C=C(CNC)C(C)(O)O < CNC/C(CO)=C(/C)O < CNC[C@]1([C@@H](C)O)CO1
0, 4, 7, 23

C[C@@H](F)C1=CCC[C@@H]1N < C/C=C1/[C@@H](N)CC[C@H]1F < C/C=C(/C=N)C(F)CC < C/C=C\C(F)CCC=N
0, 1, 12, 17

CC1(CO)CCCB1N < CB1NCCC1(C)CO < CB(N)C1(C)CCOC1 < CB(N)C/C=C(\C)CO < C=CC(C)(CO)B(C)N < CB(N)[C@]1(C)CO[C@@H]1C < CB(N)[C@]1(C)CO[C@H]1C
0, 3, 6, 9, 13, 19, 20

CCC1(O[SiH3])CN=CC1=O < CCC(=C=O)CN([SiH3])C=O < CC[C@@]12CN([SiH3])[C@@H]1C(=O)O2 < CCC(=O)CN([SiH3])C=C=O < CCC1(O)C=[N+]([SiH3])C=C1[O-] < CC[C@]12CN([SiH3])[C@H](O1)C2=O
0, 10, 25, 28, 32, 36

CCCC(=C=CCl)C(C)=O < CC(=O)C(C)CC#CCCl < C=CC(C)(O)C(=C)/C=C/Cl < C=CC(C)(O)C(=C)/C=C\Cl < C[C@H]1CC(=C=CCl)[C@]1(C)O
0, 2, 5, 6, 17

C=C1CC(C)(C)[O+]=C1C < C#C/C(C)=[O+]\C(C)(C)C < C#C/C(C)=[O+]\CC(C)C < CC=C=C=[O+]C(C)(C)C
0, 46, 52, 56